Calculated reaction energies (gas phase, no zero-point energy; products apart; machine-learned potential, ±0.03 eV)

reaction, reaction energy (eV)
CC1=CC(C)=C(N)C1(O)F>>CC1=CC(C)=C(O)C1(N)F,0.19
CC1=CC(C)=C(N)C1(O)F>>CC1=CC(C)=C(N)C1=O.F,0.21
CC1=CC(C)=C(N)C1(O)F>>CC1=CC(C)(F)C(O)=C1N,0.25
CC1=CC(C)=C(N)C1(O)F>>CC1=C[C@@H](C)[C@@]([O-])(F)C1=[NH2+],0.75
CC1=CC(C)=C(N)C1(O)F>>CC1=CC(C)=C(F)C1(N)O,0.44
CC1=CC(C)=C(N)C1(O)F>>CC1=CC(C)(O)C(F)=C1N,0.45
CC1=CC(C)=C(N)C1(O)F>>C=C1C=C(C)[C@@H](N)[C@]1(O)F,0.00
CC1=CC(C)=C(N)C1(O)F>>CC1=C[C@@H](C)[C@](O)(F)C1=N,-0.31
N[C@@H]1CS[C@@]2(CCN2)C1>>NC(CS)CC1=NCC1,0.52